Isomers, calculated energies in kcal/mol (gas phase, no zero-point energy; best shapes found; ±0.6 kcal/mol)

CSC1(C)CC=CN1 < C=C(CCC=N)SC < CSC1(C)C=C[CH-][NH2+]1
0, 11, 49

C=C(/C(O)=C/C)C(C)(C)O < CCC1=C(CO)C(C)(C)O1 < C/C=C/C1(CO)OC1(C)C < CC=C=C(CO)C(C)(C)O
0, 9, 12, 14

CB1SN(CO)C(=O)C1(C)C < C=C(C)B(C)SN(C=O)CO < C=C(C)B(C)C(=O)N(S)CO < C=C(C)B(C)C1(O)OCN1S
0, 23, 41, 75

O=C1CC(F)OCO1 < O=C(/C=C/F)OCO < OCOC(O)=C=CF
0, 10, 55